Addition: 15 computed examples (gas phase, electronic energies; relative to separate molecules; closed-shell steps only)

(barrier, reaction energy; kJ/mol)
C/N=C/c1ccc(C)cc1.[SiH4]>>C/N=C/[C@@]1([SiH3])C=C[C@@H](C)C=C1  204 ± 3  +38 ± 3
C#N.C/N=C/CCO>>C=NC(C=N)CCO  170 ± 2  -16 ± 2
C/N=C\c1ccco1.F>>C/N=C\C1(F)C=CCO1  231 ± 3  +24 ± 3
C#N.C/N=C/CN>>C/N=C/CNC=N  218 ± 2  -67 ± 2
C/N=C/C=O.Cl>>C/N=C/C(O)Cl  106 ± 2  -53 ± 2
C=CCN=C.S>>C=NCC(C)S  186 ± 2  -102 ± 2
C=NCNC(C)=O.NN>>C=NCNC(C)(O)NN  156 ± 3  -1 ± 3
C/N=C/CF.C=P>>C=NC(CF)CP  86 ± 2  -105 ± 2
C=CO.C=NCBr>>OCCC/N=C\Br  130 ± 2  -107 ± 2
C=NCc1ccc(Cl)cc1.N>>C=NCC1=CC=C(Cl)CC1N  275 ± 3  +63 ± 3
CC(=O)CF.Cc1[pH]ncc1Cl>>C=C(CF)O[C@]1(C)PN=C[C@H]1Cl  197 ± 4  +42 ± 4
C#N.C/N=C/[Si](C)(C)C>>C=NC(N=C)[Si](C)(C)C  165 ± 3  -14 ± 3
CC/C=N/C.c1ccoc1>>C/N=C/CCC1C=CCO1  300 ± 3  -15 ± 3
C#N.C/N=C/CCO>>C=NC(CCO)N=C  184 ± 2  +10 ± 2
C/N=C\CN.C=COC>>C=N[C@H](CN)[C@H](C)OC  152 ± 3  -106 ± 3